Calculated relative energies of isomers, kJ/mol (gas phase, electronic energies; best shapes found; from a machine-learned potential)

| isomer | energy |
|---|---|
| CC(=O)C(=O)OCC(=O)O | 0 |
| CC1(O)OC(=O)COC1=O | 9 ± 2 |
| CC1(O)OC(O)=COC1=O | 95 ± 2 |
| CC(O)(O)C(=O)OC=C=O | 141 ± 2 |

| isomer | energy |
|---|---|
| CN(N)C1C=CC(=O)C1 | 0 |
| C=CC(C=C=O)N(C)N | 120 ± 3 |
| C[N+](=N)C1CC=C([O-])C1 | 187 ± 9 |
| CN(N)C1C=C=C(O)C1 | 266 ± 3 |